Calculated relative energies of isomers, kcal/mol (gas phase, no zero-point energy; best shapes found; ±0.6 kcal/mol)

COC(C)(C)C(=O)N[SiH3] < COC(=N)C(C)(C)O[SiH3] < CO/C(C)=C(\N[SiH3])OC
0.0, 4.2, 40.5